Computed reactant, transition state and product (electronic energies, gas phase; ±1.3 kcal/mol)

CC(C)(S)C1=CC1 → C=CC(S)=C(C)C

Reactant (Å):
C 0.73 -0.75 1.28
C -0.13 -0.53 0.03
C -1.58 -0.25 0.42
S -0.01 -1.96 -1.10
C 0.41 0.63 -0.73
C 0.87 1.17 -1.81
C 0.74 2.09 -0.61
H 0.69 0.15 1.91
H 1.76 -0.95 1.01
H 0.34 -1.59 1.85
H -2.19 -0.11 -0.47
H -1.63 0.65 1.03
H -1.98 -1.08 1.00
H -0.54 -2.85 -0.24
H 1.16 1.10 -2.83
H -0.06 2.82 -0.58
H 1.64 2.39 -0.07

Transition state (Å), 41.6 kcal/mol above it:
C 0.75 -0.80 1.20
C -0.03 -0.66 -0.11
C -1.48 -0.24 0.13
S -0.01 -2.29 -0.99
C 0.74 0.16 -1.08
C 0.75 1.45 -1.49
C 0.64 2.28 -0.36
H 0.73 0.15 1.74
H 1.78 -1.08 1.01
H 0.28 -1.56 1.82
H -2.01 -0.14 -0.81
H -1.52 0.71 0.66
H -1.99 -0.98 0.75
H -0.97 -2.86 -0.25
H 1.17 1.76 -2.43
H -0.02 2.02 0.45
H 1.42 3.01 -0.14

Product (Å), at -31.8 kcal/mol:
C 0.49 -1.39 1.44
C -0.01 -0.32 0.51
C -0.97 0.65 1.15
S 1.33 -1.50 -1.59
C 0.33 -0.27 -0.79
C -0.05 0.80 -1.73
C 0.13 2.11 -1.50
H 0.61 -0.98 2.44
H 1.44 -1.80 1.12
H -0.23 -2.21 1.52
H -1.49 1.27 0.42
H -0.46 1.29 1.86
H -1.72 0.09 1.72
H 0.85 -2.58 -0.94
H -0.43 0.48 -2.69
H 0.55 2.46 -0.57
H -0.14 2.84 -2.25

Bond lengths, start to saddle to product (Å; atoms in order): C2–S4 1.83, 1.85, 2.76; C5–C7 1.51, 2.24, 2.49; S4–C5 2.65, 2.56, 1.78